[R]CC(=S)C(C)(C)C ([1,3] hydrogen shift): calculated barriers for 5 substituents R (gas phase, electronic energies; closed-shell steps only; lowest routes found; ±0.7 kcal/mol)

R = trifluoromethyl: CC(C)(C)C(=S)CC(F)(F)F → CC(C)(C)/C(S)=C/C(F)(F)F

| R | barrier relative to R = H (kcal/mol) | reaction energy (kcal/mol) |
|---|---|---|
| trifluoromethyl | -0.9 | 2.5 |
| cyclopropyl | 3.5 | 1.2 |
| H | 0.0 | 4.2 |
| propynyl | 0.2 | -4.6 |
| formyl | -9.3 | -3.2 |
(R = H: 57.9 kcal/mol)